Computed reactions, easiest found (gas phase, no zero-point energy; relative to separate molecules)

Reactant: C=C/C=C\OC.C=CO
Product: CO/C=C\C(C)CC=O
Barrier: 28.0 ± 0.4 kcal/mol
Reaction energy: -29.0 ± 0.4 kcal/mol

Reactant: C=C/C=C\OC.C=CO
Product: CO/C=C\CCCC=O
Barrier: 29.9 ± 0.4 kcal/mol
Reaction energy: -29.6 ± 0.4 kcal/mol

Reactant: C=C/C=C\OC.C=CO
Product: C=CC(CC=O)COC
Barrier: 34.6 ± 0.4 kcal/mol
Reaction energy: -25.5 ± 0.4 kcal/mol

Reactant: C=C/C=C\OC.C=CO
Product: C=CCC(OC)OC=C
Barrier: 41.9 ± 0.4 kcal/mol
Reaction energy: -15.2 ± 0.4 kcal/mol

Reactant: C=C/C=C/OC.NC(=O)/C=C\O
Product: CO[C@@H]1C=CC[C@H](O)[C@@H]1C(N)=O
Barrier: 27.4 ± 0.8 kcal/mol
Reaction energy: -30.3 ± 0.8 kcal/mol